N#COC(F)(F)F with 15 partners: lowest calculated barriers found (electronic energies, gas phase; relative to separate molecules; closed-shell steps only)

- formaldehyde oxide → FC(F)(F)OC1=NCOO1 (barrier -5.0 ± 0.7 kcal/mol, reaction energy -69.0 ± 0.7 kcal/mol)
- dimethylborane → CB(C)/N=C\OC(F)(F)F (barrier 7.7 ± 0.7 kcal/mol, reaction energy -60.3 ± 0.7 kcal/mol)
- phosphoric acid → N=C(OC(F)(F)F)OP(=O)(O)O (barrier 9.8 ± 0.8 kcal/mol, reaction energy -24.6 ± 0.8 kcal/mol)
- 1-methoxybutadiene → COC1C=CCN=C1OC(F)(F)F (barrier 24.1 ± 0.9 kcal/mol, reaction energy -40.4 ± 0.9 kcal/mol)
- imidazole → FC(F)(F)OC1=N[C@@H]2N=C[C@H]1N2 (barrier 25.4 ± 0.8 kcal/mol, reaction energy 4.6 ± 0.8 kcal/mol)
- phosphaethene → C=PC(=N)OC(F)(F)F (barrier 25.5 ± 0.7 kcal/mol, reaction energy -31.8 ± 0.6 kcal/mol)
- hydrazine → N=C(NN)OC(F)(F)F (barrier 30.1 ± 0.6 kcal/mol, reaction energy -37.7 ± 0.6 kcal/mol)
- hydrogen bromide → N=C(Br)OC(F)(F)F (barrier 31.8 ± 0.6 kcal/mol, reaction energy -21.5 ± 0.6 kcal/mol)
- methyl vinyl ether → COC1CC(OC(F)(F)F)=N1 (barrier 32.2 ± 0.8 kcal/mol, reaction energy -22.7 ± 0.8 kcal/mol)
- methanethiol → CSC(=N)OC(F)(F)F (barrier 40.1 ± 0.6 kcal/mol, reaction energy -29.2 ± 0.6 kcal/mol)
- hydrogen fluoride → N=C(F)OC(F)(F)F (barrier 43.5 ± 0.6 kcal/mol, reaction energy -21.6 ± 0.6 kcal/mol)
- hydrogen sulfide → N=C(S)OC(F)(F)F (barrier 45.1 ± 0.6 kcal/mol, reaction energy -25.6 ± 0.6 kcal/mol)
- 2-methoxybutadiene → CO[C@@]12C[C@@H]1CC(OC(F)(F)F)=N2 (barrier 49.1 ± 2.2 kcal/mol, reaction energy -33.7 ± 0.9 kcal/mol)
- trimethylamine → C/N=C(/OC(F)(F)F)N(C)C (barrier 55.1 ± 0.8 kcal/mol, reaction energy -29.2 ± 0.8 kcal/mol)
- trimethylphosphine → CP(C)CC(=N)OC(F)(F)F (barrier 73.9 ± 0.8 kcal/mol, reaction energy -32.0 ± 0.8 kcal/mol)